Hydrogen shift: 12 computed examples (electronic energies, gas phase; closed-shell steps only; from a machine-learned potential)

(reaction energy, barrier; eV)
CC1(CO)CCCN1 | CC1(CO)[CH-]CC[NH2+]1 | 3.08 ± 0.02 | 3.43 ± 0.02
CC[C@@H]1NN[C@H]1N=O | CCC1[NH2+]N/C1=N\[O-] | 1.38 ± 0.02 | 2.86 ± 0.02
CC(=S)C1BNC1 | CC(=S)C1[BH2-][NH+]=C1 | 0.95 ± 0.02 | 2.75 ± 0.02
C=C1C[BH2-][O+]=C1CF | C=C1CBOC1CF | -1.51 ± 0.02 | 1.26 ± 0.03
CC(C)[C+]1CCCC1 | CC(C)C1C[CH+]CC1 | 0.72 ± 0.02 | 1.53 ± 0.01
CC1C=C(NN)NC1 | CC1=C[C-](NN)[NH2+]C1 | 2.22 ± 0.03 | 3.19 ± 0.02
CC(C)(N)C1CCN1 | CC(C)(N)C1[CH-]C[NH2+]1 | 2.58 ± 0.02 | 3.36 ± 0.02
CC1(C)CCC(Cl)N1 | CC1(C)[CH-]CC(Cl)[NH2+]1 | 3.42 ± 0.02 | 3.68 ± 0.02
CC1(CO)CCCN1 | CC1(CO)C[CH-]C[NH2+]1 | 3.07 ± 0.03 | 3.37 ± 0.02
CC(C)C1(Cl)CNC(=S)C1 | CC(C)C1(Cl)C=C([S-])[NH2+]C1 | 1.33 ± 0.03 | 3.58 ± 0.03
C[C@]12CC[C@](C)(C1)O2 | C[C@]12[CH-][C@](C)(CC1)[OH+]2 | 3.28 ± 0.01 | 3.38 ± 0.02
C=C1NNCC1=S | C=C1[NH+]=NCC1[S-] | 1.31 ± 0.09 | 2.79 ± 0.09